Calculated start, saddle point and product (electronic energies, gas phase; ±0.5 kcal/mol)

C#CC(N)(/C=C\O)OCC → C=C1[C@@H](C=O)[C@]1(N)OCC

Reactant (Å):
C -1.710 -1.895 -1.746
C -1.086 -1.191 -0.988
C -0.430 -0.310 0.006
N -0.779 -0.688 1.367
C -0.835 1.132 -0.227
C -2.088 1.556 -0.408
O -3.210 0.796 -0.450
O 0.953 -0.504 -0.218
C 1.818 0.098 0.742
C 3.227 -0.055 0.219
H -2.228 -2.523 -2.426
H -1.646 -0.252 1.647
H -0.870 -1.691 1.451
H -0.046 1.867 -0.248
H -2.313 2.607 -0.532
H -2.963 -0.122 -0.627
H 1.569 1.153 0.876
H 1.696 -0.392 1.708
H 3.344 0.460 -0.731
H 3.464 -1.107 0.072
H 3.934 0.363 0.934

Transition state (Å), 40 kcal/mol above it:
C -2.148 -1.242 -1.658
C -1.003 -1.062 -1.132
C -0.314 -0.402 0.015
N -0.788 -0.863 1.292
C -0.779 0.977 -0.324
C -2.084 1.419 -0.426
O -3.128 0.687 -0.294
O 1.067 -0.554 -0.115
C 1.826 0.140 0.878
C 3.274 0.049 0.469
H -2.603 -2.074 -2.166
H -1.748 -0.568 1.422
H -0.753 -1.875 1.332
H -0.016 1.600 -0.771
H -2.224 2.450 -0.759
H -2.848 -0.326 -1.232
H 1.498 1.182 0.935
H 1.654 -0.315 1.853
H 3.432 0.524 -0.498
H 3.583 -0.991 0.394
H 3.902 0.545 1.207

Product (Å), at -8 kcal/mol:
C -1.845 -1.139 -2.090
C -1.209 -0.478 -1.141
C -0.405 -0.462 0.061
N -0.891 -0.900 1.330
C -1.011 0.864 -0.527
C -2.096 1.570 0.182
O -3.010 1.026 0.765
O 0.953 -0.623 -0.113
C 1.742 0.091 0.841
C 3.185 -0.054 0.429
H -1.735 -2.210 -2.185
H -1.839 -0.569 1.467
H -0.907 -1.913 1.350
H -0.271 1.496 -1.003
H -2.018 2.670 0.187
H -2.485 -0.628 -2.795
H 1.434 1.142 0.839
H 1.563 -0.309 1.837
H 3.350 0.378 -0.556
H 3.466 -1.105 0.395
H 3.830 0.454 1.145

Changing bonds at start, saddle and product (Å; atoms numbered as listed): O7–H16 0.97, 1.41, 3.96; C1–H16 2.44, 1.23, 1.08; C2–C5 2.46, 2.20, 1.49


CC(=O)O/C=C/CC=O → C#CCC=O.CC(=O)O (loss of acetic acid)

Reactant (Å):
C -0.489 0.057 0.252
C 0.138 1.050 -0.378
C -0.609 2.297 -0.782
C -2.069 2.034 -1.027
O -2.966 2.498 -0.368
O 0.012 -1.139 0.727
C 1.292 -1.545 0.513
C 1.514 -2.873 1.170
O 2.111 -0.927 -0.109
H -1.541 0.101 0.497
H 1.188 0.992 -0.600
H -0.511 3.083 -0.035
H -0.182 2.666 -1.718
H -2.287 1.352 -1.870
H 0.779 -3.591 0.816
H 2.517 -3.216 0.946
H 1.386 -2.771 2.246

Transition state (Å), 57 kcal/mol above it:
C -1.062 -0.069 0.092
C -0.313 0.884 -0.263
C -0.546 2.258 -0.803
C -2.001 2.486 -1.119
O -2.662 3.395 -0.680
O -0.185 -1.565 0.684
C 1.067 -1.566 0.655
C 1.814 -2.781 1.100
O 1.766 -0.559 0.274
H -2.000 -0.552 0.272
H 1.026 0.206 0.000
H -0.212 3.012 -0.093
H 0.039 2.388 -1.718
H -2.455 1.726 -1.783
H 1.164 -3.649 1.076
H 2.686 -2.926 0.468
H 2.157 -2.618 2.120

Product (Å), at 18 kcal/mol:
C -1.558 0.145 -0.027
C -1.148 1.226 -0.373
C -0.742 2.552 -0.826
C -1.909 3.298 -1.448
O -2.129 4.462 -1.240
O -0.142 -2.559 0.854
C 1.012 -2.210 0.852
C 2.181 -3.075 1.211
O 1.399 -0.965 0.521
H -1.849 -0.830 0.290
H 0.600 -0.458 0.307
H -0.334 3.152 -0.016
H 0.029 2.454 -1.597
H -2.545 2.700 -2.122
H 1.836 -4.080 1.420
H 2.898 -3.080 0.394
H 2.680 -2.660 2.084

Changing bonds at start, saddle and product (Å; atoms numbered as listed): C1–O6 1.38, 1.83, 3.18; C2–H11 1.08, 1.52, 2.52; O9–H11 2.18, 1.10, 0.97